Easiest reactions found, calculated (gas phase, no zero-point energy; relative to separate molecules; ±3 kJ/mol)

Start: C=CF.O=C=C=C(F)Cl
  O=C=C=C(F)CC(F)Cl   barrier 161 kJ/mol, ΔE -125 kJ/mol
  F[C@@H]1C[C@](F)(Cl)C#CO1   barrier 176 kJ/mol, ΔE 88 kJ/mol  ([4+2] cycloaddition)
  O=C(C#CF)CC(F)Cl   barrier 178 kJ/mol, ΔE -36 kJ/mol
  F[C@@H]1C[C@@](F)(Cl)C#CO1   barrier 187 kJ/mol, ΔE 93 kJ/mol  ([4+2] cycloaddition)
  F[C@@H]1COC#C[C@@]1(F)Cl   barrier 202 kJ/mol, ΔE 116 kJ/mol  ([4+2] cycloaddition)
  F[C@@H]1COC#C[C@]1(F)Cl   barrier 209 kJ/mol, ΔE 117 kJ/mol  ([4+2] cycloaddition)
  C=C(F)C(=O)/C=C(/F)Cl   barrier 240 kJ/mol, ΔE -160 kJ/mol  (addition)